Computed reactions and barriers (gas phase, electronic energies; products apart; closed-shell steps only; ±0.5 kcal/mol)

reactant: CCCC/C(=C/[CH3:2])C(O)=[CH2:1]
product: CCCC/C(C=[CH2:2])=C(\O)[CH3:1]
bonds: broken C2–H3; formed C1–H3
barrier: 37 kcal/mol
reaction energy: -3 kcal/mol

reactant: CCCC/[C:3](C(=[CH2:1])[OH:2])=[CH:4]/C
product: CCCC[C:3]1([CH2:4]C)C(=[O:2])[CH2:1]1
bonds: broken O2–H5; formed C1–C3, C4–H5
barrier: 55 kcal/mol
reaction energy: +13 kcal/mol

reactant: C/C=C(/CCCC)[C:2](=[CH2:1])[OH:3]
product: C/C=C(/CCCC)[C:2]#[CH:1].[OH2:3]
bonds: broken C1–H4, C2–O3; formed O3–H4
barrier: 81 kcal/mol
reaction energy: +25 kcal/mol

* * *

reactant: C=CC#CC1NCC[CH:1]=C1[NH2:2]
product: C=CC#CC1NCC[CH2:1]C1=[NH:2]
bonds: broken N2–H3; formed C1–H3
barrier: 69 kcal/mol
reaction energy: +1 kcal/mol

reactant: C=CC#CC1C(N)=C[CH2:3][CH2:2][NH:1]1
product: C=CC#CC(/C(N)=C\[CH3:3])[N:1]=[CH2:2]
bonds: broken N1–H4, C2–C3; formed C3–H4
barrier: 109 kcal/mol
reaction energy: +18 kcal/mol

* * *

reactant: C=NC(C)([SH:1])[NH:2]C
product: C=NC(C)([S-:1])[NH2+:2]C
bonds: broken S1–H3; formed N2–H3
barrier: 25 kcal/mol
reaction energy: +11 kcal/mol

reactant: C=[N:1]C(C)(NC)[SH:2]
product: C=[NH+:1]C(C)(NC)[S-:2]
bonds: broken S2–H3; formed N1–H3
barrier: 28 kcal/mol
reaction energy: +19 kcal/mol

reactant: C=[N:1][C:2](C)(NC)[SH:3]
product: C=[NH:1].CN[C:2](C)=[S:3]
bonds: broken N1–C2, S3–H4; formed N1–H4
barrier: 30 kcal/mol
reaction energy: 0 kcal/mol

reactant: CN[C:2](C)(N=[CH2:1])[SH:3]
product: CN/[C:2](C)=N/[CH2:1][SH:3]
bonds: broken C2–S3; formed C1–S3
barrier: 31 kcal/mol
reaction energy: -14 kcal/mol

reactant: C[C:2](S)(N=[CH2:1])[NH:3][CH3:4]
product: C/[C:2](S)=N/[CH3:1].[NH:3]=[CH2:4]
bonds: broken C2–N3, C4–H5; formed C1–H5
barrier: 39 kcal/mol
reaction energy: +10 kcal/mol

* * *

reactant: O=CSC(/C(Br)=N\[CH3:2])=[CH2:1]
product: O=CS/C(=C(\Br)N=[CH2:2])[CH3:1]
bonds: broken C2–H3; formed C1–H3
barrier: 37 kcal/mol
reaction energy: -3 kcal/mol